Calculated reaction energies (electronic energies, gas phase; relative to separate molecules; products apart, ions in contact; closed-shell steps only)

**C=C(C)SS.OCOC(O)Cl**
- CC(C)(OCOC(O)Cl)SS: reaction energy -70 ± 3 kJ/mol  (addition)
- CC(C)(OC(Cl)OCO)SS: reaction energy -58 ± 3 kJ/mol  (addition)

**C=COC(C)C(=C)C(=C)NN**
- C=C(NN)/C(=C\C)CCC=O: reaction energy -71 ± 3 kJ/mol  ([3,3] sigmatropic shift)

**C#CC(=O)[C@](C)(F)[C@@H](C)CF**
- C/C(F)=C(/C)CF.C=C=C=O: reaction energy +110 ± 3 kJ/mol
- C#CC(=O)C(=C)C(C)CF.F: reaction energy +45 ± 3 kJ/mol  (loss of hydrogen fluoride)
- C#CC(=O)C(C)(F)C(=C)C.F: reaction energy +51 ± 3 kJ/mol  (loss of hydrogen fluoride)
- C=C1C[C@@H](CF)[C@@](C)(F)C1=O: reaction energy -147 ± 3 kJ/mol
- C[C@@H](CF)[C@]1(F)CCC1=C=O: reaction energy -39 ± 3 kJ/mol

**CC(C)OC(C)(O)O**
- CC(=O)O.CC(C)O: reaction energy -6 ± 1 kJ/mol  (loss of acetic acid)
- CC(=O)OC(C)C.O: reaction energy -22 ± 1 kJ/mol  (loss of water)
- C=CC.CC(O)(O)O: reaction energy +72 ± 1 kJ/mol  (loss of propene)
- C.CC(C)OC(=O)O: reaction energy -39 ± 1 kJ/mol  (loss of methane)

**C=NCSN(C)O**
- CN1OCNCS1: reaction energy -55 ± 2 kJ/mol
- C=NCSN=C.O: reaction energy -97 ± 2 kJ/mol  (loss of water)
- C=NCS.CN=O: reaction energy +76 ± 2 kJ/mol

**CC1=NNCC[SiH2]1**
- C1C[SiH2]N1.CC#N: reaction energy -39 ± 2 kJ/mol
- CC1=[NH+][N-]CC[SiH2]1: reaction energy +73 ± 2 kJ/mol  ([1,2] hydrogen shift)
- CC1=N[NH2+]C[CH-][SiH2]1: reaction energy +243 ± 2 kJ/mol  (hydrogen shift)
- C=C1NNCC[SiH2]1: reaction energy +60 ± 2 kJ/mol  ([1,3] hydrogen shift)
- C=C[SiH2]C(C)N=N: reaction energy +92 ± 2 kJ/mol

**COS(=O)(=O)OCC(N)=O**
- COS(=O)(=O)OCC(=N)O: reaction energy +49 ± 3 kJ/mol  ([1,3] hydrogen shift)
- COS1(=O)(O)NC(=O)CO1: reaction energy +193 ± 3 kJ/mol
- COS(=O)(=O)O/C=C(\N)O: reaction energy +102 ± 3 kJ/mol  ([1,3] hydrogen shift)
- COS(=O)(=O)OC.N=C=O: reaction energy +65 ± 3 kJ/mol  (loss of isocyanic acid)

**C=C(Cl)/C=C\O.CN(C)C=N**
- C=C=CC=O.CN(C)C=[NH2+].[Cl-]: reaction energy -2 ± 3 kJ/mol  (loss of chloride)